Isomers, calculated energies in kcal/mol (electronic energies, gas phase; best shapes found; machine-learned potential, ±0.5 kcal/mol)

| isomer | energy |
|---|---|
| FC1CCSCO1 | 0.0 |
| C[C@@H]1SCO[C@@H]1F | 0.9 |
| CC1(F)COCS1 | 6.0 |
| CC(C=O)SCF | 10.0 |
| C/C(=C/F)SCO | 18.9 |
| C=CC(F)OCS | 23.1 |